Easiest computed reactions found for CS(=O)(=O)Cl, by partner (gas phase, no zero-point energy; relative to the pair in contact; products in contact; machine-learned potential, ±0.6 kcal/mol)

barrier and reaction energy in kcal/mol
acetylium → C/C(Cl)=[O+]/S(C)(=O)=O   26.7   10.2
bromide → CS(=O)(=O)Br.[Cl-]   16.4   6.3
methanethiolate → CSC.O=S([O-])Cl   9.7   -41.4
acetaldehyde enolate → C=CO.C=S(=O)([O-])Cl   1.9   -4.5
azide ion → C=S(=O)([O-])Cl.[N-]=[N+]=N   9.7   8.4
nitrite → C=S(=O)([O-])Cl.O=NO   7.4   6.3
acetate → C=S(=O)([O-])Cl.CC(=O)O   6.2   1.9